Calculated relative energies of isomers, kJ/mol (gas phase, electronic energies; best shapes found; machine-learned potential, ±2 kJ/mol)

C[BH2-]/[O+]=C(/C)O  0
CC(=O)C[BH2-][OH2+]  10
BCC(C)(O)O  82

C=C(N=C=O)C(=O)Cl  0
C=C1OC(=O)N=C1Cl  18
O=C=NC1(Cl)CC1=O  167
O=C(Cl)/N=C1/CC1=O  247

CCC1ONC1=N  0
CCC1=C(NO)N1  216
CCC1=C([N-]O)[NH2+]1  228

NCC1OC(=S)N=C1N  0
NCC1(N)C=NC(=S)O1  55
NCC(=O)C(N)N=C=S  56
N/C=C(/O)C(N)N=C=S  102
NC[C@]1(O)N[C@@H]1N=C=S  134

COC[C@]1(C)CC[C@H](O)O1  0
CCC(C)(COC)OC=O  2
COCC(C)(O)CCC=O  35
CO/C=C(\C)CCC(O)O  52
CO/C=C(/C)CCC(O)O  52
COC/C(C)=C\CC(O)O  58
C=C(COC)OC(O)CC  88
CCC(O)O/C(C)=C/OC  91

CC(=S)C1=NCC=C1  0
CC(=S)C1=NC=CC1  1
CC(=S)C1=CCC=N1  10
C=C(S)C1=CCC=N1  26